Computed reactions, easiest found (electronic energies, gas phase; relative to the pair in contact; products in contact; closed-shell steps only)

Start: C#CC=C.C[O-]

| product | barrier (kJ/mol) | reaction energy (kJ/mol) |
|---|---|---|
| C#C[C-]=C.CO | 9 ± 1 | 0 ± 1 |
| C#CC=[CH-].CO | 35 ± 1 | +30 ± 1 |
| [CH-]=C(C=C)OC | 38 ± 1 | -31 ± 1 |


Start: C#Cc1ccco1.O=N[O-]

| product | barrier (kJ/mol) | reaction energy (kJ/mol) |
|---|---|---|
| [CH-]=C(ON=O)c1ccco1 | 108 ± 3 | +103 ± 3 |
| C#CC#C/C=C\[O-].O=NO | 216 ± 3 | +130 ± 3 |
| C#C/C([O-])=C/C=C\ON=O | 219 ± 3 | +58 ± 3 |


Start: C#CC1CCC1.C[O-]

| product | barrier (kJ/mol) | reaction energy (kJ/mol) |
|---|---|---|
| C#C[C-]1CCC1.CO | 23 ± 1 | +6 ± 1 |
| C#C[CH-]CCCOC | 126 ± 1 | -37 ± 1 |
| C#CC([CH2-])CCOC | 182 ± 1 | +69 ± 2 |
| C#CC([CH2-])C=C.CO | 226 ± 2 | +102 ± 2 |


Start: C#CC=C.[Br-]

| product | barrier (kJ/mol) | reaction energy (kJ/mol) |
|---|---|---|
| [CH-]=CC(=C)Br | 306 ± 1 | +211 ± 2 |
| C=CBr.[C-]#C | 364 ± 2 | +271 ± 2 |


Start: C#Cc1ccc(C#N)cc1.C[S-]

| product | barrier (kJ/mol) | reaction energy (kJ/mol) |
|---|---|---|
| CS/C=[C-]\c1ccc(C#N)cc1 | 32 ± 4 | -46 ± 4 |
| CS.[C-]#Cc1ccc(C#N)cc1 | 35 ± 4 | +30 ± 4 |
| [CH-]=C(SC)c1ccc(C#N)cc1 | 51 ± 4 | +5 ± 4 |


Start: C#CC(C)=O.[Cl-]

| product | barrier (kJ/mol) | reaction energy (kJ/mol) |
|---|---|---|
| C#C[C-]=O.CCl | 311 ± 2 | +297 ± 2 |